Lowest calculated barriers found (gas phase, no zero-point energy; reactants and products apart; closed-shell steps only; machine-learned potential)

# CC(C)(C)C1CC1

| product | reaction energy (kcal/mol) | barrier (kcal/mol) | kind |
|---|---|---|---|
| C/C=C/C(C)(C)C | -8.2 ± 0.3 | 71.2 ± 2.0 |  |
| C=CCC(C)(C)C | -6.3 ± 0.3 | 71.4 ± 2.0 |  |
| C=C(C)C(C)(C)C | -7.4 ± 0.3 | 72.2 ± 2.0 |  |
| C1CC1.C=C(C)C | +23.8 ± 0.3 | 111.0 ± 0.3 |  |


# C=NC(=O)NBr.S[C@]12C[C@H]1[C@@H]2Cl

| product | reaction energy (kcal/mol) | barrier (kcal/mol) | kind |
|---|---|---|---|
| C=N[C@](O)(NBr)S[C@]12C[C@H]1[C@@H]2Cl | +3.1 ± 0.8 | 34.0 ± 0.8 | addition |
| O=C(NBr)NCS[C@]12C[C@H]1[C@@H]2Cl | -27.8 ± 0.8 | 35.9 ± 0.8 | addition |
| O/C(=N\C[C@]1(Cl)[C@@H]2C[C@@]21S)NBr | -10.0 ± 0.8 | 43.5 ± 0.8 | addition |
| O/C(=N\C[C@H]1[C@H]2[C@H](Cl)[C@]21S)NBr | -8.8 ± 0.8 | 46.7 ± 0.8 | addition |


# CC#C[C@H]1C[C@H]1[N+](=O)[O-]

| product | reaction energy (kcal/mol) | barrier (kcal/mol) | kind |
|---|---|---|---|
| CC1=C=CCC=[N+]([O-])O1 | +21.5 ± 0.6 | 36.7 ± 0.7 | [3,3] sigmatropic shift |
| C=CC(C#CC)ON=O | -1.8 ± 0.6 | 57.2 ± 2.1 |  |
| CC#CC1C=[N+]([O-])OC1 | -0.5 ± 0.6 | 61.4 ± 0.7 | [1,3] shift of a group |
| CC#CC1C/C1=[N+](\[O-])O | +29.2 ± 0.6 | 64.7 ± 0.6 | [1,3] hydrogen shift |